Computed reactions, easiest found (gas phase, electronic energies; products apart; closed-shell steps only)

reaction, barrier, reaction energy (kcal/mol)
COC(Cl)SC1CC1>>C=CCSC(Cl)OC,73 ± 2,-5 ± 1
COC(Cl)SC1CC1>>C=C(C)SC(Cl)OC,73 ± 2,-8 ± 1
CCCC1CC(NC)=N1>>CCCC1C/C(=N\C)N1,59 ± 1,0 ± 1
CCCC1CC(NC)=N1>>CC/C=C/CC(=N)NC,82 ± 1,-9 ± 1
CCCC1CC(NC)=N1>>CCCC(C)N=C=NC,89 ± 1,-3 ± 1
CCCC1CC(NC)=N1>>CCCC1C=C(NC)N1,92 ± 1,+14 ± 1
CC/C=C(/N)CBr>>Br.C=C(N)/C=C/C,41 ± 1,+16 ± 1
CC/C=C(/N)CBr>>C=C(N)C(Br)CC,46 ± 2,-3 ± 1
CC/C=C(/N)CBr>>CCCC(=N)CBr,66 ± 1,-2 ± 1
CC/C=C(/N)CBr>>CC/[C-]=C(/[NH3+])CBr,71 ± 1,+66 ± 1
CC(=S)[C@H]1C[C@@H](F)O1>>C=CC(C)=S.O=CF,54 ± 1,-2 ± 1
CC(=S)[C@H]1C[C@@H](F)O1>>C[C@]1(F)S[C@H]1CC=O,55 ± 1,-11 ± 1
CC(=S)[C@H]1C[C@@H](F)O1>>C[C@@]12C[C@@H](F)O[C@@H]1S2,56 ± 1,-17 ± 1
CC(=S)[C@H]1C[C@@H](F)O1>>C/C(S)=C1/CC(F)O1,58 ± 1,0 ± 1
CC(=S)[C@H]1C[C@@H](F)O1>>CC(=S)C1C=CO1.F,60 ± 1,+27 ± 1
CC(=S)[C@H]1C[C@@H](F)O1>>C=CF.CC(=S)C=O,66 ± 1,+16 ± 1
CC(=S)[C@H]1C[C@@H](F)O1>>CC(=S)C(O)/C=C\F,99 ± 1,0 ± 1